Computed barriers for different R in [R]C(C)=N with formonitrile oxide ([3+2] cycloaddition) (gas phase, no zero-point energy; relative to separate molecules; lowest routes found)

R = 4-methylphenyl: C#[N+][O-].CC(=N)c1ccc(C)cc1 → Cc1ccc(C2(C)NC=NO2)cc1

| R | barrier (kcal/mol) | reaction energy (kcal/mol) |
|---|---|---|
| dihydroxyboryl | 9.8 ± 0.6 | -39.1 ± 0.7 |
| H | 11.7 ± 0.4 | -41.6 ± 0.4 |
| 4-pyridyl | 11.8 ± 0.8 | -39.9 ± 0.8 |
| 4-methylphenyl | 11.9 ± 0.9 | -39.5 ± 0.9 |
| methylthio | 13.6 ± 0.6 | -37.5 ± 0.6 |
| 4-chlorophenyl | 18.7 ± 0.9 | -39.3 ± 0.9 |